Calculated reactions, lowest barriers found (electronic energies, gas phase; products apart; from a machine-learned potential)

Reactions of C/C(P)=C(/CCl)OC=N
* C#N.CC(P)C(=O)CCl, Ea = 38.9 ± 0.6 kcal/mol; energy change -0.5 ± 0.6 kcal/mol  (loss of hydrogen cyanide)
* C=C(OC=N)C(C)=P.Cl, Ea = 39.2 ± 0.6 kcal/mol; energy change 14.9 ± 0.6 kcal/mol  (loss of hydrogen chloride)
* CC(P)=C=CCl.NC=O, Ea = 50.2 ± 0.6 kcal/mol; energy change 16.4 ± 0.6 kcal/mol
* C#N.C/C(P)=C(\O)CCl, Ea = 61.1 ± 0.6 kcal/mol; energy change 10.2 ± 0.6 kcal/mol  (loss of hydrogen cyanide)
* C[C@]1(P)/C(=C/Cl)O[C@H]1N, Ea = 63.6 ± 2.1 kcal/mol; energy change 6.2 ± 0.6 kcal/mol
* C=C(P)C(=O)CCl.C=N, Ea = 70.1 ± 0.6 kcal/mol; energy change 21.8 ± 0.6 kcal/mol
* CC(P)=C=CCl.N=CO, Ea = 77.7 ± 0.6 kcal/mol; energy change 27.2 ± 0.6 kcal/mol